Calculated relative energies of isomers, kcal/mol (gas phase, no zero-point energy; best shapes found; machine-learned potential)

C=C(C(=O)O)C(C)C < C[C@H]1C[C@@]1(C)C(=O)O < CCCC1(C)OC1=O < C/C=C\C(C)=C(O)O ≈ CC(=C=O)CC(C)O < C=CCC(C)=C(O)O
0.0, 3.8 ± 0.3, 22.9 ± 0.3, 23.6 ± 0.3, 23.6 ± 0.3, 26.2 ± 0.3

CSC(=O)C(=N)[C@H](C)[C@H](F)Br < CSC(=O)/C(N)=C(/C)C(F)Br < C=[S+]/C([O-])=C(\N)[C@H](C)[C@H](F)Br
0.0, 0.6 ± 0.8, 41.1 ± 2.2